Loss of acetylene, calculated (gas phase, no zero-point energy; products apart; closed-shell steps only; from a machine-learned potential)

barrier, reaction energy in eV
C=COC(=S)C(=N)F>>C#C.N=C(F)C(=O)S  2.44 ± 0.02  +1.13 ± 0.02
C=CS/C=C\CS>>C#C.S=CCCS  2.73 ± 0.02  +1.65 ± 0.02
C=CC(S)(CC)N=C>>C#C.CC/C(S)=N/C  2.83 ± 0.02  +1.27 ± 0.02
C=C=NC(C=C)OC>>C#C.C=C/N=C/OC  2.88 ± 0.03  +0.89 ± 0.02
C=CCC#CC(CC)N=C>>C#C.C=C=CC(CC)N=C  3.14 ± 0.03  +1.69 ± 0.03
C#CN(CC)CC(C)(C)C>>C#C.CC/N=C/C(C)(C)C  5.04 ± 0.09  +0.53 ± 0.03